Computed reactions, easiest found (gas phase, no zero-point energy; reactants and products apart)

From CC(=O)N/C=C\C=O.CP(C)C
  C=C([O-])[P+](C)(C)C.N/C=C\C=O   ΔE = 36.1 ± 0.8 kcal/mol, activation energy 50.5 ± 0.8 kcal/mol
  CC(=O)NC(/C=C\O)CP(C)C   ΔE = -2.5 ± 0.8 kcal/mol, activation energy 57.1 ± 0.8 kcal/mol  (addition)
  CP(C)OC1C=CNC(C)(C)O1   ΔE = -4.6 ± 0.9 kcal/mol, activation energy 101.6 ± 0.9 kcal/mol

---

From CN=[N+]=[N-].O=C/C=C\CCl
  CN1N=N[C@H](C=O)[C@@H]1CCl   ΔE = -26.3 ± 0.7 kcal/mol, activation energy 14.1 ± 0.7 kcal/mol  ([3+2] cycloaddition)
  CN1N=N[C@H](CCl)[C@@H]1C=O   ΔE = -26.0 ± 0.7 kcal/mol, activation energy 17.1 ± 0.7 kcal/mol  ([3+2] cycloaddition)
  CN(N=N)C(Cl)/C=C\C=O   ΔE = -10.9 ± 0.7 kcal/mol, activation energy 53.4 ± 2.1 kcal/mol  (addition)

---

From CC(C)/C=C\C=O.O=CO
  CC(C)/C=C\C(O)OC=O   ΔE = -8.9 ± 0.4 kcal/mol, activation energy 27.6 ± 0.4 kcal/mol  (addition)
  CC(C)CC(C=O)OC=O   ΔE = -11.5 ± 0.4 kcal/mol, activation energy 45.1 ± 0.4 kcal/mol  (addition)
  CC(C)C(CC=O)OC=O   ΔE = -14.7 ± 0.4 kcal/mol, activation energy 55.1 ± 0.4 kcal/mol  (addition)

---

From COC(=O)CN.O=[O+][O-]
  COC(=O)CNOOO   ΔE = -22.1 ± 0.7 kcal/mol, activation energy 18.7 ± 0.7 kcal/mol  (addition)
  NCC(=O)OCOOO   ΔE = -46.6 ± 0.7 kcal/mol, activation energy 27.2 ± 2.1 kcal/mol  (addition)

---

From NC[SiH3].c1cc[nH]c1
  NC[SiH2]C1C=CCN1   ΔE = 1.4 ± 0.6 kcal/mol, activation energy 40.9 ± 0.6 kcal/mol  (addition)
  NC[SiH2]n1cccc1.[H][H]   ΔE = -10.0 ± 0.6 kcal/mol, activation energy 54.9 ± 0.6 kcal/mol
  [SiH3]CNC1C=CCN1   ΔE = 7.2 ± 0.6 kcal/mol, activation energy 64.9 ± 0.6 kcal/mol  (addition)
  [SiH3]CNC1C=CNC1   ΔE = 6.4 ± 0.6 kcal/mol, activation energy 67.3 ± 0.7 kcal/mol  (addition)

---

From C=CC(=C)OC.NCC(=O)O
  C=CC(C)([NH2+]/C=C(\[O-])O)OC   ΔE = 14.6 ± 0.8 kcal/mol, activation energy 39.2 ± 0.8 kcal/mol  (addition)
  C=C/C(=C/C(O)(O)CN)OC   ΔE = 2.4 ± 0.8 kcal/mol, activation energy 70.2 ± 0.8 kcal/mol  (addition)

---

From O=C/C=C\[SiH3].O=[O+][O-]
  O=C[C@H]1OOO[C@H]1[SiH3]   ΔE = -48.0 ± 0.6 kcal/mol, activation energy 2.2 ± 0.6 kcal/mol  ([3+2] cycloaddition)

---

From C#CCCN.P
  C=C(P)CCN   ΔE = -36.7 ± 0.4 kcal/mol, activation energy 49.5 ± 0.4 kcal/mol  (addition)